Loss of water, calculated reaction energy and barrier (gas phase, no zero-point energy; products apart; closed-shell steps only; from a machine-learned potential, ±0.6 kcal/mol)

reaction energy, barrier in kcal/mol
CC1(O)CO/C(=N/O)C1 → CC1=C/C(=N\O)OC1.O: 10.3, 65.2
CP(O)C(C)(CO)C(=O)Cl → C=PC(C)(CO)C(=O)Cl.O: 39.0, 66.2
CC(=N)C(C)C(=N)O → CC(=N)C(C)C#N.O: 9.4, 64.2
CC(O)(CO)C(N)N → CC(CO)=C(N)N.O: 12.9, 74.2
CC#CC(O)ON → C=C=C=CON.O: 26.3, 76.0
COC/C=C(\O)C(C)O → COCC=C=C(C)O.O: 30.5, 95.2